Calculated barriers (gas phase, electronic energies)

O=C=C1[C@H:1]2NC(=O)[C@@H:2]12 → O=C=C1[CH:1]=[NH+]C([O-])=[CH:2]1 (ring opening): broken C1–C2; activation energy 28.5 ± 2.2 kcal/mol

O=C=C1[C@H:1]2[NH:2][C:3](=O)[C@@H:4]12 → O=C=C([CH:1]=[NH:2])[CH:4]=[C:3]=O (rearrangement): broken C1–C4, N2–C3; activation energy 31.9 ± 0.6 kcal/mol

O=[C:1]=C1[C@@H]2C(=[O:4])[NH:3][C@H:2]12 → O=[C:1]1C2=[CH:2]C2C(=[NH:3])[O:4]1 ([3,3] sigmatropic shift): broken C2–N3; formed C1–O4; activation energy 50.8 ± 0.6 kcal/mol

O=C=[C:1]1[C@@H]2C(=O)[NH:3][C@@H:2]21 → O=C=[CH:1]C1C(=O)[N:3]=[CH:2]1 (rearrangement): broken C1–C2, N3–H4; formed C1–H4; activation energy 62.3 ± 0.7 kcal/mol

O=C=C1[C@@H]2C(=[O:2])[NH:1][C@H]12 → O=C=C1[C@@H]2C([OH:2])=[N:1][C@H]12 ([1,3] hydrogen shift): broken N1–H3; formed O2–H3; activation energy 69.0 ± 0.6 kcal/mol